Isomers by computed energy, kJ/mol (electronic energies, gas phase; best shapes found; machine-learned potential, ±3 kJ/mol)

C#C[C@H](C)[C@@H](C)Cl  0
CC(C)C=C=CCl  12
C#CC(Cl)C(C)C  13

O=COC(=C=S)C=O  0
S=C1O[C@H]2O[C][C@@H]1O2  175
S=C1OC2OC=C1O2  220
O1C2=C3O[C@H]1O[C@@H]3S2  304

O=C(O)CCSSCOC(F)(F)F  0
O=C(O)CCSCSOC(F)(F)F  67
OC(O)=CCSSCOC(F)(F)F  98

C[C@@]12[C@H]3C(=O)[C@]1(F)C[C@H]32  0
C[C@]12C[C@]3(F)C(=O)[C@H]1[C@H]23  0
C=C(F)C(=O)C1C=C1C  47
C=C(F)[C@H]1O[C@@]12C=C2C  170

C=C/C(C)=C\B(C)C  0
CC=C=C(C)B(C)C  38
C=C=C(CC)B(C)C  44
CB(C)C1=C(C)C1C  103

CSCSSCC(F)F  0
CSSCSCC(F)F  2
CSCSSC(F)CF  38